Lowest calculated barriers found (gas phase, electronic energies; products apart; closed-shell steps only; ±0.6 kcal/mol)

{
  "reactant": "C[C@@H]1C[C@@H](CS)CN1C",
  "reactions_kcal_mol": [
    {
      "product": "CC1C[C-](CS)C[NH+]1C",
      "barrier": 74.8,
      "reaction_energy": 66.8,
      "type": "hydrogen shift"
    },
    {
      "product": "C=C1CC(C)N(C)C1.S",
      "barrier": 77.5,
      "reaction_energy": 19.9,
      "type": "loss of hydrogen sulfide"
    },
    {
      "product": "CC(C)N(C)C/C=C/S",
      "barrier": 110.7,
      "reaction_energy": 19.6
    }
  ]
}